Easiest reactions found, calculated (gas phase, no zero-point energy; products apart; closed-shell steps only; machine-learned potential)

Start: CC1=C(N)CCC(C)N1
* C=C(N)C(C)=N.C=CC, activation energy 59.1 ± 0.6 kcal/mol   reaction energy 30.4 ± 0.6 kcal/mol
* C=C1[NH2+]C(C)CC[C-]1N, activation energy 75.3 ± 0.6 kcal/mol   reaction energy 61.9 ± 0.7 kcal/mol
* CCC(C)NC(C)=C=N, activation energy 110.6 ± 0.6 kcal/mol   reaction energy 31.3 ± 0.6 kcal/mol


Start: CSNC/C(=N/C#N)C(C)F
* CSNC/C(N=C=N)=C(/C)F, activation energy 65.2 ± 0.8 kcal/mol   reaction energy 7.0 ± 0.8 kcal/mol
* C=CF.CSNC/C=N/C#N, activation energy 81.7 ± 2.1 kcal/mol   reaction energy 31.5 ± 0.8 kcal/mol


Start: CC#CN(N)C(C)N
* CC=C=NN.CC=N, activation energy 38.2 ± 0.6 kcal/mol   reaction energy 7.1 ± 0.6 kcal/mol
* C/C=[C-]/[N+](=N)C(C)N, activation energy 60.3 ± 0.6 kcal/mol   reaction energy 14.0 ± 0.6 kcal/mol
* C=C=C=NC(C)N.N, activation energy 70.0 ± 0.6 kcal/mol   reaction energy -2.8 ± 0.6 kcal/mol